Substituent effects on [R]C=CC(=O)O (loss of water), calculated (gas phase, electronic energies; products apart; closed-shell steps only; lowest routes found; machine-learned potential)

R = mercapto: O=C(O)/C=C\S → O.O=C=C=CS

| R | barrier (eV) | reaction energy (eV) |
|---|---|---|
| bromo | 3.46 ± 0.02 | +2.04 ± 0.02 |
| chloro | 3.48 ± 0.02 | +2.06 ± 0.02 |
| methylthio | 3.51 ± 0.02 | +1.91 ± 0.02 |
| cyano | 3.60 ± 0.02 | +2.27 ± 0.02 |
| cyclopropyl | 3.66 ± 0.01 | +2.19 ± 0.01 |
| mercapto | 3.67 ± 0.02 | +2.20 ± 0.02 |
| amino | 3.70 ± 0.02 | +2.12 ± 0.02 |
| hydroxy | 3.85 ± 0.01 | +2.23 ± 0.01 |